Lowest calculated barriers found (gas phase, electronic energies; products apart; from a machine-learned potential, ±0.6 kcal/mol)

{
  "reactant": "C/C(=C(/N)S)C(C)CO",
  "reactions_kcal_mol": [
    {
      "product": "C/C(=C(/[NH3+])[S-])C(C)CO",
      "barrier": 31.9,
      "reaction_energy": 14.5,
      "type": "[1,3] hydrogen shift"
    },
    {
      "product": "C[C@@H](C(N)=S)[C@H](C)CO",
      "barrier": 41.3,
      "reaction_energy": -18.3,
      "type": "[1,3] hydrogen shift"
    },
    {
      "product": "C/C=C(\\C)C(N)S.C=O",
      "barrier": 49.4,
      "reaction_energy": 22.7,
      "type": "loss of formaldehyde"
    },
    {
      "product": "CC(=C=N)C(C)CO.S",
      "barrier": 67.0,
      "reaction_energy": 25.2,
      "type": "loss of hydrogen sulfide"
    },
    {
      "product": "C=C(C)/C(C)=C(\\N)S.O",
      "barrier": 71.0,
      "reaction_energy": 7.2,
      "type": "loss of water"
    }
  ]
}